Calculated reaction path (gas phase, no zero-point energy; machine-learned potential, ±3 kJ/mol)

CCC1(C)COCN1C → C=[N+](C)C(C)(CC)C[O-] (ring opening)

24
reactant, positions in Å
C 2.219 -1.025 0.268
C 0.975 -0.571 1.023
C -0.256 -0.375 0.145
C -0.595 -1.669 -0.591
C -1.474 0.099 0.954
O -2.258 0.859 0.042
C -1.489 1.009 -1.164
N -0.112 0.717 -0.850
C 0.551 1.912 -0.325
H 3.086 -1.026 0.927
H 2.428 -0.367 -0.573
H 2.101 -2.033 -0.123
H 0.715 -1.314 1.780
H 1.183 0.350 1.568
H -0.614 -2.501 0.114
H 0.144 -1.876 -1.361
H -1.575 -1.617 -1.062
H -2.065 -0.734 1.338
H -1.172 0.733 1.793
H -1.603 2.028 -1.527
H -1.867 0.312 -1.912
H 1.602 1.708 -0.138
H 0.098 2.299 0.596
H 0.495 2.689 -1.085

24
transition state, 232 kJ/mol above the reactant
C 2.278 -0.760 0.331
C 0.982 -0.349 1.024
C -0.281 -0.370 0.174
C -0.512 -1.739 -0.434
C -1.586 0.068 1.100
O -1.808 1.362 1.165
C -1.307 0.803 -1.623
N -0.283 0.682 -0.849
C 0.450 1.906 -0.547
H 3.127 -0.613 0.997
H 2.466 -0.187 -0.578
H 2.260 -1.812 0.052
H 0.786 -1.048 1.838
H 1.079 0.625 1.501
H -0.528 -2.469 0.374
H 0.279 -2.020 -1.132
H -1.470 -1.812 -0.944
H -2.412 -0.519 0.624
H -1.333 -0.429 2.060
H -1.426 1.704 -2.201
H -2.020 -0.001 -1.695
H 1.504 1.702 -0.406
H -0.034 2.271 0.369
H 0.307 2.612 -1.361

24
product, +206 kJ/mol relative to the reactant
C 2.243 -0.683 0.231
C 1.006 -0.290 1.030
C -0.296 -0.329 0.243
C -0.669 -1.721 -0.210
C -1.505 0.230 1.241
O -1.303 1.410 1.758
C -0.886 0.402 -1.983
N -0.285 0.613 -0.856
C 0.183 1.954 -0.517
H 3.136 -0.625 0.852
H 2.397 -0.028 -0.628
H 2.169 -1.703 -0.145
H 0.868 -0.982 1.862
H 1.111 0.693 1.485
H -0.518 -2.404 0.623
H -0.060 -2.068 -1.047
H -1.721 -1.778 -0.495
H -2.392 0.129 0.566
H -1.536 -0.617 1.965
H -0.965 1.216 -2.686
H -1.296 -0.567 -2.203
H 1.258 1.936 -0.370
H -0.337 2.183 0.440
H -0.084 2.634 -1.320

Bond lengths, start to saddle to product (Å; atoms in order): O6–C7 1.44, 2.89, 3.90


N#CCC(CCl)CC=O → C=CO.N#C/C=C/CCl

17
reactant, positions in Å
C -1.258 -0.812 0.967
C -0.498 0.315 0.292
C -0.295 0.100 -1.217
C 0.685 -0.997 -1.573
O 1.879 -0.862 -1.457
Cl -0.348 -2.350 0.993
C 0.814 0.624 1.024
C 1.386 1.887 0.564
N 1.789 2.902 0.187
H -2.190 -1.014 0.448
H -1.473 -0.567 2.004
H -1.147 1.190 0.394
H 0.096 1.025 -1.643
H -1.262 -0.110 -1.678
H 0.262 -1.937 -1.963
H 1.543 -0.170 0.863
H 0.631 0.699 2.096

17
transition state, 232 kJ/mol above the reactant
C -1.320 -0.726 1.011
C -0.474 0.383 0.442
C -0.364 0.078 -1.456
C 0.551 -0.968 -1.500
O 1.759 -0.770 -1.069
Cl -0.422 -2.249 1.233
C 0.823 0.601 0.978
C 1.361 1.915 0.927
N 1.790 2.990 0.824
H -2.168 -0.951 0.371
H -1.680 -0.437 1.996
H -1.068 1.279 0.293
H 0.018 1.066 -1.675
H -1.366 -0.118 -1.816
H 0.265 -1.998 -1.682
H 1.674 -0.083 -0.278
H 1.232 -0.090 1.700

17
product, +101 kJ/mol relative to the reactant
C -1.221 -1.739 1.769
C -0.325 -0.727 1.139
C -0.602 1.567 -1.755
C 0.184 0.771 -2.479
O 1.532 0.705 -2.440
Cl -0.499 -2.600 3.145
C 0.880 -0.377 1.595
C 1.650 0.624 0.927
N 2.274 1.424 0.369
H -1.512 -2.488 1.037
H -2.124 -1.250 2.131
H -0.723 -0.253 0.248
H -0.195 2.279 -1.052
H -1.670 1.524 -1.894
H -0.214 0.074 -3.202
H 1.871 1.235 -1.703
H 1.311 -0.840 2.470

Changing bonds at start, saddle and product (Å; atoms numbered as listed): C2–C3 1.54, 1.93, 3.70; C7–H16 1.09, 1.66, 3.80; O5–H16 2.44, 1.05, 0.97


C=NC1(C)C(=O)N1C → C=[N+]=C(C)/C([O-])=N/C (ring opening)

16
reactant, positions in Å
C 0.677 -0.962 -2.364
N 0.544 0.099 -1.677
C 0.356 -0.092 -0.265
C 1.373 0.647 0.558
C -0.410 -1.206 0.356
O -0.492 -2.295 0.856
N -1.076 -0.056 0.159
C -1.782 0.836 1.058
H 0.654 -1.960 -1.925
H 0.814 -0.875 -3.435
H 1.335 1.711 0.324
H 2.372 0.283 0.321
H 1.198 0.501 1.622
H -1.144 1.160 1.881
H -2.639 0.304 1.463
H -2.130 1.705 0.508

16
transition state, 85 kJ/mol above the reactant
C 1.043 -0.869 -2.515
N 0.490 -0.115 -1.662
C 0.514 -0.142 -0.335
C 1.717 0.387 0.367
C -0.616 -0.651 0.479
O -0.541 -1.522 1.335
N -1.448 0.332 0.180
C -2.347 0.746 1.248
H 1.643 -1.731 -2.228
H 0.900 -0.657 -3.567
H 2.044 1.324 -0.079
H 2.522 -0.345 0.249
H 1.515 0.509 1.427
H -1.906 0.602 2.237
H -3.257 0.143 1.200
H -2.621 1.788 1.104

16
product, +41 kJ/mol relative to the reactant
C 0.559 -0.584 -2.465
N 0.895 -0.432 -1.270
C 0.951 -0.161 -0.048
C 2.238 -0.060 0.681
C -0.371 0.037 0.742
O -0.214 -0.012 1.978
N -1.371 0.240 -0.061
C -2.616 0.492 0.647
H 0.402 -1.581 -2.855
H 0.443 0.285 -3.101
H 2.273 0.920 1.155
H 3.096 -0.216 0.035
H 2.209 -0.785 1.492
H -2.487 1.231 1.442
H -2.990 -0.419 1.123
H -3.367 0.844 -0.056

Changing bonds at start, saddle and product (Å; atoms numbered as listed): C3–N7 1.49, 2.08, 2.36